Reactions found by calculation (gas phase, no zero-point energy; products apart; closed-shell steps only)

[O-][c:1]1p[n+]#c[n:2]1Cl>>[O-][C:1]#P=[N+]=C=[N:2]Cl
broken C1-N2
barrier 4.0 ± 2.1 kcal/mol, energy change -28.1 ± 2.1 kcal/mol

[O-]c1[n:1](Cl)[c:2]#[n+][p:3]1>>O=C1[N:1](Cl)[P:3]1[N+]#[C-:2]
broken N1-C2; formed N1-P3
barrier 28.0 ± 2.1 kcal/mol, energy change -20.8 ± 2.1 kcal/mol

---

C[C@H]1[O:1][C@@:2]1(C=O)[OH:3]>>CC([OH:1])[C:2](C=O)=[O:3]
broken O1-C2, O3-H4; formed O1-H4
barrier 44.7 ± 0.3 kcal/mol, energy change -12.8 ± 0.3 kcal/mol

C[C@H:1]1[O:2][C@:3]1(O)C=O>>C[C:1](=[O:2])[CH:3](O)C=O
broken C1-H4, O2-C3; formed C3-H4
barrier 48.5 ± 2.0 kcal/mol, energy change -18.5 ± 0.3 kcal/mol

C[C@H:1]1O[C@:2]1(O)[CH:3]=O>>C[CH2:1]O[C:2](O)=[C:3]=O
broken C1-C2, C3-H4; formed C1-H4
barrier 55.0 ± 0.4 kcal/mol, energy change 22.0 ± 0.3 kcal/mol

O=C[C@]1(O)[C@@H:2]([CH3:1])[O:3]1>>O=CC(O)([CH:2]=[CH2:1])[OH:3]
broken C1-H4, C2-O3; formed O3-H4
barrier 60.4 ± 0.3 kcal/mol, energy change -7.6 ± 0.3 kcal/mol

---

CCC#CN(C)[C:1](C)([OH:2])[SH:3]>>CCC#CN(C)[C:1](C)=[O:2].[SH2:3]
broken C1-S3, O2-H4; formed S3-H4
barrier 24.2 ± 0.7 kcal/mol, energy change -6.9 ± 0.7 kcal/mol

CC[C:1]#C[N:2](C)[C:3](C)(O)[SH:4]>>CC[CH:1]=C=[N:2]C.C[C:3](O)=[S:4]
broken N2-C3, S4-H5; formed C1-H5
barrier 26.7 ± 0.7 kcal/mol, energy change -7.0 ± 0.7 kcal/mol

CCC#C[N:1](C)[C:2](C)(O)[SH:3]>>CCC#C[NH:1]C.C[C:2](O)=[S:3]
broken N1-C2, S3-H4; formed N1-H4
barrier 32.8 ± 0.7 kcal/mol, energy change 6.1 ± 0.7 kcal/mol

CCC#CN(C)[C:1](C)([OH:2])[SH:3]>>CCC#CN(C)[C:1](C)=[S:3].[OH2:2]
broken C1-O2, S3-H4; formed O2-H4
barrier 38.8 ± 0.7 kcal/mol, energy change 1.5 ± 0.7 kcal/mol

CC[C:1]#CN(C)C(O)(S)[CH3:2]>>CC[C@@H:1]1[C]N(C)[C@](O)(S)[CH2:2]1
broken C2-H3; formed C1-C2, C1-H3
barrier 60.8 ± 0.7 kcal/mol, energy change -4.4 ± 0.7 kcal/mol

---

C/[CH:1]=C(/C=N\[CH3:2])CC=O>>C[CH2:1]/C(=C\N=[CH2:2])CC=O
broken C2-H3; formed C1-H3
barrier 34.2 ± 0.6 kcal/mol, energy change -3.3 ± 0.6 kcal/mol

C/N=C\C(=[CH:1]\C)[CH2:2][CH:3]=O>>C/N=C\C([CH2:1]C)=[CH2:2].[O+]#[C-:3]
broken C2-C3, C3-H4; formed C1-H4
barrier 49.1 ± 0.6 kcal/mol, energy change 0.2 ± 0.6 kcal/mol

C/[CH:1]=[C:2](CC=O)/[CH:3]=N\[CH3:4]>>C[C@@H:1]1[C@H:2](CC=O)[C@H:3]1N=[CH2:4]
broken C4-H5; formed C1-C3, C2-H5
barrier 61.2 ± 0.6 kcal/mol, energy change 5.7 ± 0.6 kcal/mol

C/C=C(/C=N\C)[CH2:1]C=[O:2]>>C/C=C(/C=N\C)\[CH:1]=C\[OH:2]
broken C1-H3; formed O2-H3
barrier 66.0 ± 0.6 kcal/mol, energy change 3.9 ± 0.6 kcal/mol

C/N=C\[C:2](=[CH:1]\C)[CH2:3]C=[O:4]>>C/N=C\[C@@H:2]1[C@@H:1](C)[O:4]C=[CH:3]1
broken C3-H5; formed C1-O4, C2-H5
barrier 66.3 ± 0.6 kcal/mol, energy change -2.2 ± 0.6 kcal/mol

C/[N:2]=C\C(=C\[CH3:1])CC=O>>C[NH:2]/C=C(/C=[CH2:1])CC=O
broken C1-H3; formed N2-H3
barrier 97.6 ± 0.7 kcal/mol, energy change -5.5 ± 0.6 kcal/mol

---

O=[C:1]=[C:2]=NC[CH:3](F)[Cl:4]>>O=[C:1]([CH:3](F)C[N+]#[C-:2])[Cl:4]
broken C1-C2, C3-Cl4; formed C1-C3, C1-Cl4
barrier 58.9 ± 2.3 kcal/mol, energy change -31.5 ± 0.6 kcal/mol

O=C=C=N[CH2:1][CH:2](F)[Cl:3]>>O=C=C=N/[CH:1]=[CH:2]/F.[ClH:3]
broken C1-H4, C2-Cl3; formed Cl3-H4
barrier 60.7 ± 0.6 kcal/mol, energy change 15.7 ± 0.6 kcal/mol

O=C=C=N[CH2:1][CH:2](Cl)[F:3]>>O=C=C=N/[CH:1]=[CH:2]/Cl.[FH:3]
broken C1-H4, C2-F3; formed F3-H4
barrier 63.9 ± 0.6 kcal/mol, energy change 10.0 ± 0.6 kcal/mol

O=[C:1]=[C:2]=NC[CH:3](F)[Cl:4]>>O=[C:1]([C:2]1=NC[CH:3]1F)[Cl:4]
broken C3-Cl4; formed C1-Cl4, C2-C3
barrier 64.6 ± 0.6 kcal/mol, energy change -26.0 ± 0.6 kcal/mol

---

COB(O)[CH:1]1[CH2:2][CH2:3]1>>COB(O)[CH2:1][CH:3]=[CH2:2]
broken C1-C2, C3-H4; formed C1-H4
barrier 64.7 ± 2.1 kcal/mol, energy change -6.1 ± 0.5 kcal/mol

O[B:3](C1CC1)[O:2][CH3:1]>>O[BH:3]C1CC1.[CH2:1]=[O:2]
broken C1-H4, O2-B3; formed B3-H4
barrier 73.7 ± 0.5 kcal/mol, energy change 55.8 ± 0.5 kcal/mol

OB(O[CH3:1])[CH:2]1C[CH2:3]1>>OB1O[CH2:1][CH2:3]C[CH2:2]1
broken C1-H4, C2-C3; formed C1-C3, C2-H4
barrier 91.8 ± 2.1 kcal/mol, energy change -27.0 ± 0.5 kcal/mol

CO[B:1](O)[CH:2]1C[CH2:3]1>>C1[CH:2]=[CH:3]1.CO[BH:1]O
broken B1-C2, C3-H4; formed B1-H4
barrier 92.1 ± 0.5 kcal/mol, energy change 62.1 ± 0.5 kcal/mol

---

C[C@@H:1]([C@H](Cl)C=O)[NH:2][OH:3]>>C[C:1](C(Cl)C=O)=[NH:2].[OH2:3]
broken C1-H4, N2-O3; formed O3-H4
barrier 63.5 ± 0.6 kcal/mol, energy change -25.1 ± 0.6 kcal/mol

C[C@H:1](NO)[C@@H:2](C=O)[Cl:3]>>C/[C:1](NO)=[CH:2]/C=O.[ClH:3]
broken C1-H4, C2-Cl3; formed Cl3-H4
barrier 63.8 ± 0.6 kcal/mol, energy change 5.6 ± 0.6 kcal/mol

C[C@H](NO)[C@H:1](Cl)C=[O:2]>>CC(NO)/[C:1](Cl)=C\[OH:2]
broken C1-H3; formed O2-H3
barrier 71.2 ± 0.6 kcal/mol, energy change 7.0 ± 0.6 kcal/mol

O=C[C@@H](Cl)[C@H:2]([CH3:1])[NH:3][OH:4]>>O=C[C@@H](Cl)[C@H:2]([NH:3][CH3:1])[OH:4]
broken C1-C2, N3-O4; formed C1-N3, C2-O4
barrier 87.2 ± 0.6 kcal/mol, energy change -29.5 ± 0.6 kcal/mol

---

C[C:1](C)([OH:2])[CH2:3]C(C1(Br)CO1)=[O:4]>>BrC1(C(=[CH2:3])[OH:4])CO1.C[C:1](C)=[O:2]
broken C1-C3, O2-H5; formed O4-H5
barrier 36.2 ± 0.8 kcal/mol, energy change 20.7 ± 0.8 kcal/mol

CC(C)(O)CC(=O)[C:1]1(Br)[CH2:2][O:3]1>>CC(C)(O)CC(=O)[CH:1](Br)[CH:2]=[O:3]
broken C1-O3, C2-H4; formed C1-H4
barrier 55.6 ± 2.1 kcal/mol, energy change -21.3 ± 0.8 kcal/mol

C[C:1](CC(=O)C1(Br)CO1)([CH3:2])[OH:3]>>C[C:1](CC(=O)C1(Br)CO1)=[CH2:2].[OH2:3]
broken C1-O3, C2-H4; formed O3-H4
barrier 72.8 ± 0.8 kcal/mol, energy change 17.9 ± 0.8 kcal/mol

C[C:1](CC(=O)C1(Br)CO1)([CH3:2])[OH:3]>>C[C:1](CC(=O)C1(Br)CO1)=[O:3].[CH4:2]
broken C1-C2, O3-H4; formed C2-H4
barrier 87.6 ± 0.8 kcal/mol, energy change 10.9 ± 0.8 kcal/mol

---

O=[C:1]1C[P:2]1[SiH3:3]>>O=[CH:1]C[P:2]=[SiH2:3]
broken C1-P2, Si3-H4; formed C1-H4
barrier 28.1 ± 0.4 kcal/mol, energy change -2.0 ± 0.4 kcal/mol

C1C(=[O:1])[P:2]1[SiH3:3]>>C1C([O:1][SiH3:3])=[P:2]1
broken P2-Si3; formed O1-Si3
barrier 32.2 ± 0.4 kcal/mol, energy change -7.9 ± 0.3 kcal/mol

O=[C:1]1[CH2:2][P:3]1[SiH3]>>O=[C:1]=[CH:2][PH:3][SiH3]
broken C1-P3, C2-H4; formed P3-H4
barrier 39.8 ± 0.4 kcal/mol, energy change -9.7 ± 0.3 kcal/mol

O=C1[CH2:1][P:2]1[SiH3:3]>>O=C([CH3:1])[P:2]=[SiH2:3]
broken C1-P2, Si3-H4; formed C1-H4
barrier 46.6 ± 2.0 kcal/mol, energy change -7.3 ± 0.3 kcal/mol

O=[C:1]1[CH2:2][P:3]1[SiH3]>>O=[CH:1]/[CH:2]=[P:3]\[SiH3]
broken C1-P3, C2-H4; formed C1-H4
barrier 55.3 ± 0.4 kcal/mol, energy change -5.6 ± 0.3 kcal/mol

---

CC(=O)[C:1](ON)([CH3:2])[Br:3]>>CC(=O)[C:1](ON)=[CH2:2].[BrH:3]
broken C1-Br3, C2-H4; formed Br3-H4
barrier 38.1 ± 0.6 kcal/mol, energy change 21.1 ± 0.6 kcal/mol

CC(Br)(O[NH2:3])[C:1](C)=[O:2]>>C[C@]1(Br)O[NH:3][C@:1]1(C)[OH:2]
broken N3-H4; formed C1-N3, O2-H4
barrier 49.8 ± 0.6 kcal/mol, energy change 9.4 ± 0.6 kcal/mol

CC(=[O:1])[C:2](C)(Br)[O:3][NH2:4]>>C/C([OH:1])=[C:2](\C)Br.[O:3]=[NH:4]
broken C2-O3, N4-H5; formed O1-H5
barrier 50.2 ± 0.6 kcal/mol, energy change 35.6 ± 0.6 kcal/mol

CC(=[O:1])[C:2](C)(Br)[O:3][NH2:4]>>C/C([OH:1])=[C:2](/C)Br.[O:3]=[NH:4]
broken C2-O3, N4-H5; formed O1-H5
barrier 51.4 ± 0.6 kcal/mol, energy change 39.5 ± 0.6 kcal/mol

CC(Br)(ON)C([CH3:1])=[O:2]>>CC(Br)(ON)C(=[CH2:1])[OH:2]
broken C1-H3; formed O2-H3
barrier 72.8 ± 0.6 kcal/mol, energy change 11.7 ± 0.6 kcal/mol

---

C[CH:1]([CH3:2])[O:3]/C(Br)=[N:4]/O>>C[CH:1]=[CH2:2].O[NH:4]C(Br)=[O:3]
broken C1-O3, C2-H5; formed N4-H5
barrier 40.3 ± 0.6 kcal/mol, energy change 8.6 ± 0.6 kcal/mol

CC(C)O/[C:1](=N/[OH:3])[Br:2]>>CC(C)O[C:1]#[N+][O-:3].[BrH:2]
broken C1-Br2, O3-H4; formed Br2-H4
barrier 40.5 ± 0.6 kcal/mol, energy change 44.6 ± 0.6 kcal/mol

C[CH:1](C)[O:2]/C(Br)=[N:3]/O>>C[CH:1](C)[N:3](O)C(Br)=[O:2]
broken C1-O2; formed C1-N3
barrier 52.2 ± 0.6 kcal/mol, energy change -16.1 ± 0.6 kcal/mol

C[CH:2]([CH3:1])[O:3]/C(Br)=N/O>>C[CH:2]=[CH2:1].O/N=C(\Br)[OH:3]
broken C1-H4, C2-O3; formed O3-H4
barrier 58.8 ± 0.6 kcal/mol, energy change 19.6 ± 0.6 kcal/mol

C[CH:1](C)[O:2]/[C:3](=N/O)[Br:4]>>C[CH:1](C)[Br:4].ON=[C:3]=[O:2]
broken C1-O2, C3-Br4; formed C1-Br4
barrier 59.6 ± 0.6 kcal/mol, energy change 8.9 ± 0.6 kcal/mol

CC(C)O/C(Br)=[N:1]/[OH:2]>>CC(C)O/C(Br)=[NH+:1]/[O-:2]
broken O2-H3; formed N1-H3
barrier 59.8 ± 0.6 kcal/mol, energy change 22.8 ± 0.6 kcal/mol

---

CO[CH2:1][C:2](C)([CH2:3]Cl)[CH2:4][Br:5]>>CO[CH2:1][CH2:4]/[C:2](C)=[CH:3]/Cl.[BrH:5]
broken C1-C2, C3-H6, C4-Br5; formed C1-C4, Br5-H6
barrier 72.8 ± 0.6 kcal/mol, energy change 21.4 ± 0.7 kcal/mol

CC(CCl)(CBr)[CH2:3][O:2][CH3:1]>>CC(CCl)(CBr)[CH3:3].[CH2:1]=[O:2]
broken C1-H4, O2-C3; formed C3-H4
barrier 90.7 ± 2.1 kcal/mol, energy change 8.5 ± 0.6 kcal/mol

C[O:1][CH2:2][C:3](C)(CCl)[CH2:4]Br>>C[O:1][C:3](C)(CCl)[CH2:2][CH2:4]Br
broken O1-C2, C3-C4; formed O1-C3, C2-C4
barrier 104.3 ± 0.6 kcal/mol, energy change 2.3 ± 0.6 kcal/mol

CC(CCl)(C[O:2][CH3:1])[CH2:3]Br>>C[C@@](CCl)(C[OH:2])[C@H:3](Br)[CH3:1]
broken C1-O2, C3-H4; formed C1-C3, O2-H4
barrier 107.9 ± 0.6 kcal/mol, energy change -8.9 ± 0.6 kcal/mol

C[O:1][CH2:2][C:3](CCl)(CBr)[CH3:4]>>C[O:1][C:3](CCl)(CBr)[CH2:2][CH3:4]
broken O1-C2, C3-C4; formed O1-C3, C2-C4
barrier 108.2 ± 0.6 kcal/mol, energy change 3.9 ± 0.6 kcal/mol